Loss of hydrogen sulfide: 6 computed examples (electronic energies, gas phase; products apart; closed-shell steps only; machine-learned potential)

barrier, reaction energy in kcal/mol
CC1=C(Cl)C(C)(S)CO1 | Cc1coc(C)c1Cl.S | 45.8 ± 0.7 | +4.8 ± 0.6
CC1=C(CS)CN1 | C=C1CNC1=C.S | 45.4 ± 0.5 | +19.0 ± 0.5
C=C1COC1(N)S | C=C1COC1=N.S | 36.3 ± 0.5 | +8.3 ± 0.5
OC1(S)CN/C1=N\S | OC1=C(N=S)NC1.S | 62.8 ± 2.1 | +38.1 ± 2.1
COC[C@]1(F)C[C@]1(C)S | COCC1(F)C=C1C.S | 83.7 ± 2.1 | +36.0 ± 0.6
OC1(S)CN/C1=N\S | O=C1CN/C1=N\S.S | 50.3 ± 0.6 | +11.2 ± 0.6